C#CS(C)(=O)=O with 14 partners: lowest computed barriers found (electronic energies, gas phase; relative to separate molecules; closed-shell steps only; ±0.6 kcal/mol)

dimethylborane: C=C=S(C)(=O)OB(C)C, barrier 5.9 kcal/mol, ΔE -28.6 kcal/mol
ozone: CS(=O)(=O)C1=COOO1, barrier 7.8 kcal/mol, ΔE -64.9 kcal/mol
hydroxyborane: C=C=S(C)(=O)OBO, barrier 11.0 kcal/mol, ΔE -25.4 kcal/mol
hydrogen bromide: CS(=O)(O)=C=CBr, barrier 14.1 kcal/mol, ΔE 9.8 kcal/mol
methanol: COC=C=S(C)(=O)O, barrier 17.5 kcal/mol, ΔE 6.8 kcal/mol
furan: CS(=O)(=O)C1=C[C@@H]2C=C[C@H]1O2, barrier 18.2 kcal/mol, ΔE -22.1 kcal/mol
hydrogen chloride: CS(=O)(O)=C=CCl, barrier 18.5 kcal/mol, ΔE 12.4 kcal/mol
hydrazine: [CH-]=C([NH2+]N)S(C)(=O)=O, barrier 20.7 kcal/mol, ΔE 14.2 kcal/mol
formic acid: CS(=O)(=O)/C=C/OC=O, barrier 24.5 kcal/mol, ΔE -35.3 kcal/mol
silane: C=C=S(C)(=O)O[SiH3], barrier 25.1 kcal/mol, ΔE -17.7 kcal/mol
hydrogen fluoride: CS(=O)(O)=C=CF, barrier 25.5 kcal/mol, ΔE 16.8 kcal/mol
hydrogen cyanide: CS1(=O)=C=CN=CO1, barrier 31.1 kcal/mol, ΔE 9.9 kcal/mol
pyridine: CS(=O)(O)=C=Cc1cccnc1, barrier 45.4 kcal/mol, ΔE 7.7 kcal/mol
trimethylphosphine: CP(C)CC=C=S(C)(=O)O, barrier 57.0 kcal/mol, ΔE 7.5 kcal/mol